[R]C=CNCC=C: calculated barriers for 5 substituents R (electronic energies, gas phase; closed-shell steps only; lowest routes found; from a machine-learned potential, ±3 kJ/mol)

R = methylsulfinyl: C=CCN/C=C/S(C)=O → CS(=O)C1CC=CNC1

barrier, reaction energy (kJ/mol)
R = methyl, 299, -96
R = isopropyl, 299, -90
R = 2-oxopropyl, 301, -98
R = methylsulfinyl, 310, -86
R = difluoromethyl, 313, -89